O=C(F)CCCO with 12 partners: lowest calculated barriers found (gas phase, electronic energies; reactants and products apart; closed-shell steps only; ±0.6 kcal/mol)

- acetic acid → CC(=O)OC(O)(F)CCCO (barrier 12.8 kcal/mol, reaction energy -3.2 kcal/mol)
- methylborane → CBF.O=CCCCO (barrier 13.4 kcal/mol, reaction energy -35.8 kcal/mol)
- dimethylborane → CB(C)F.O=CCCCO (barrier 16.1 kcal/mol, reaction energy -35.9 kcal/mol)
- hydrogen bromide → F.O=C(Br)CCCO (barrier 25.8 kcal/mol, reaction energy +2.0 kcal/mol)
- ammonia → F.NC(=O)CCCO (barrier 26.2 kcal/mol, reaction energy -7.2 kcal/mol)
- hydrogen chloride → F.O=C(Cl)CCCO (barrier 26.2 kcal/mol, reaction energy +3.6 kcal/mol)
- phosphaethene → CPOCCCC(=O)F (barrier 27.8 kcal/mol, reaction energy -35.5 kcal/mol)
- cyclopentadiene → OCCC[C@@]1(F)O[C@@H]2C=C[C@H]1C2 (barrier 29.2 kcal/mol, reaction energy +0.9 kcal/mol)
- methylamine → CNC(O)(F)CCCO (barrier 29.6 kcal/mol, reaction energy -6.7 kcal/mol)
- hydroxylamine → F.NOC(=O)CCCO (barrier 32.9 kcal/mol, reaction energy -7.4 kcal/mol)
- N,N-dimethylvinylamine → CC(O/C(F)=C\CCO)N(C)C (barrier 38.7 kcal/mol, reaction energy +8.7 kcal/mol)
- 1-methoxybutadiene → CO/C=C/C(C)OCCCC(=O)F (barrier 55.5 kcal/mol, reaction energy -13.4 kcal/mol)